Computed reactions, easiest found (gas phase, electronic energies; products apart; machine-learned potential, ±0.6 kcal/mol)

product, barrier, reaction energy (kcal/mol)

**C[C@H]1N[C@H](C)[C@@](C)(F)S1**
C=C1S[C@@H](C)N[C@@H]1C.F	51.0	20.0
C=C(F)[C@@H](C)N[C@H](C)S	74.3	23.4
C=C[C@@](C)(F)S[C@@H](C)N	75.4	20.7
C=CS[C@](C)(F)[C@@H](C)N	76.6	21.0